Calculated reactions, lowest barriers found (electronic energies, gas phase; relative to separate molecules; machine-learned potential, ±0.8 kcal/mol)

From C=C(Cl)C(C)Cl.CCC(C)=O

| product | barrier (kcal/mol) | reaction energy (kcal/mol) |
|---|---|---|
| CCC(C)(O)C/C(Cl)=C(/C)Cl | 34.6 | -11.1 |
| C/C=C(\C)O[C@@](C)(Cl)[C@H](C)Cl | 39.6 | -5.7 |
| C=C(CC)O[C@@](C)(Cl)[C@H](C)Cl | 42.5 | -5.8 |
| C=C(CC)O[C@@](C)(Cl)[C@@H](C)Cl | 44.0 | -5.5 |
| C=C(CC)OC[C@@H](Cl)[C@H](C)Cl | 46.5 | -4.5 |
| C=C(CC)OC[C@@H](Cl)[C@@H](C)Cl | 46.5 | -4.4 |